Calculated reactions, lowest barriers found (gas phase, electronic energies; reactants and products apart; ±0.8 kcal/mol)

reactant: C=CCc1ccccn1.C=CO
product: CC(CC=O)Cc1ccccn1
reaction energy: -34 kcal/mol
barrier: 27 kcal/mol

reactant: C=CCc1ccccn1.C=CO
product: C=CCC1=C[C@@H]2C=CN1C[C@H]2O
reaction energy: 15 kcal/mol
barrier: 50 kcal/mol

reactant: C=CCc1ccccn1.C=CO
product: C=CCC1=CC=CCN1CC=O
reaction energy: 11 kcal/mol
barrier: 50 kcal/mol

* * *

reactant: C=CO.CS(=O)c1ccccn1
product: CSc1ccccn1.O=CCO
reaction energy: -23 kcal/mol
barrier: 53 kcal/mol

reactant: C=CO.CS(=O)c1ccccn1
product: [CH2-][S+](OC(C)O)c1ccccn1
reaction energy: 7 kcal/mol
barrier: 57 kcal/mol

reactant: C=CO.CS(=O)c1ccccn1
product: [CH2-][S+](OCCO)c1ccccn1
reaction energy: 21 kcal/mol
barrier: 77 kcal/mol

* * *

reactant: C=CO.N#CCc1ccccn1
product: N#CCC1=CC(CC=O)CC=N1
reaction energy: 0 kcal/mol
barrier: 44 kcal/mol

* * *

reactant: N#Cc1ccccn1.O
product: N=C(O)c1ccccn1
reaction energy: -16 kcal/mol
barrier: 54 kcal/mol

reactant: N#Cc1ccccn1.O
product: N#CC1=CC(O)CC=N1
reaction energy: 20 kcal/mol
barrier: 69 kcal/mol

reactant: N#Cc1ccccn1.O
product: N#CC1=CCC(O)C=N1
reaction energy: 21 kcal/mol
barrier: 72 kcal/mol

reactant: N#Cc1ccccn1.O
product: N=C=C1N=CC=CC1O
reaction energy: 42 kcal/mol
barrier: 81 kcal/mol

* * *

reactant: O.O=[N+]([O-])c1ccccn1
product: O=NO.Oc1ccccn1
reaction energy: -9 kcal/mol
barrier: 45 kcal/mol